Calculated relative energies of isomers, eV (gas phase, no zero-point energy; best shapes found; ±0.019 eV)

isomer,energy
O=C=C1CCNCC1SS,0.00
O=C[C@]12C[C@H]1NC[C@H]2SS,0.29
C=NCC/C(C=O)=C\SS,0.53
C=NCC(SS)C(=C)C=O,0.65
C=NCC(SS)C(C)=C=O,0.68

---

isomer,energy
N=C1C=CCO1,0.00
N#C/C=C\CO,0.34
N=C1C=COC1,0.36
CO/C=C/C#N,0.50
N=C/C=C\C=O,0.64
C#CNCC=O,1.86
N=C=CC1CO1,1.93